Calculated reactions, lowest barriers found (electronic energies, gas phase; products apart; machine-learned potential)

Reactant: C=N/C(Cl)=C(/CS)C1CCO1
Product: SCC1=C/CCOC/N=C\1Cl
Barrier: 29 ± 1 kcal/mol
Reaction energy: -20 ± 1 kcal/mol

Reactant: C=N/C(Cl)=C(/CS)C1CCO1
Product: SCC1=C\CCOC/N=C\1Cl
Barrier: 46 ± 1 kcal/mol
Reaction energy: 1 ± 1 kcal/mol

Reactant: C=N/C(Cl)=C(/CS)C1CCO1
Product: C=[N+]=C(Cl)/C(=C\CC[O-])CS
Barrier: 53 ± 2 kcal/mol
Reaction energy: 49 ± 2 kcal/mol

Reactant: C=N/C(Cl)=C(/CS)C1CCO1
Product: SCC1=C\OCCC/N=C\1Cl
Barrier: 53 ± 1 kcal/mol
Reaction energy: 4 ± 1 kcal/mol

Reactant: CN[C@@H](Cl)[C@@H](C)OF
Product: C/N=C/Cl.CC=O.F
Barrier: 34 ± 2 kcal/mol
Reaction energy: -50 ± 1 kcal/mol

Reactant: CN[C@@H](Cl)[C@@H](C)OF
Product: CN[C@@H](Cl)O[C@@H](C)F
Barrier: 39 ± 1 kcal/mol
Reaction energy: -78 ± 1 kcal/mol

Reactant: CN[C@@H](Cl)[C@@H](C)OF
Product: CNC(Cl)C(C)=O.F
Barrier: 48 ± 1 kcal/mol
Reaction energy: -76 ± 1 kcal/mol

Reactant: CN[C@@H](Cl)[C@@H](C)OF
Product: CN[C@@H](Cl)[C@H](F)OC
Barrier: 52 ± 1 kcal/mol
Reaction energy: -66 ± 1 kcal/mol

Reactant: C/C=C(/N)ON(C)C
Product: CC(C(N)=O)N(C)C
Barrier: 25 ± 2 kcal/mol
Reaction energy: -58 ± 1 kcal/mol